[1,5] hydrogen shift, calculated barrier (gas phase, electronic energies; closed-shell steps only; machine-learned potential)

(barrier; kcal/mol)
C[C@@H]1/C(=N\C#CF)[C@@H]1O | CC1=C(N=C=CF)C1O | 48 ± 1
CC1=C=N[C]C=N1 | C=C1C#[N+]C=C[N-]1 | 90 ± 2
C=C/C(C)=C(/C)CC | C/C=C(C)\C(C)=C/C | 41 ± 1
C/C(C=N)=C(\N)CN | C/C(=C\N)C(=N)CN | 77 ± 1
FC1=CC=CCO1 | FC1C=CC=CO1 | 49 ± 1
CC(=O)/C(=C\C(C)C)N=O | CC(C)=C/C(N=O)=C(/C)O | 28 ± 1
C/C=C1/C=C(OC)SCC1 | C=CC1=CC(OC)SCC1 | 93 ± 1
C=CCC1(Cl)CC(Br)=C1C=O | C=CCC1(Cl)C=C(Br)/C1=C\O | 84 ± 1
CC=C=N/C(C)=N\C#CCl | C=C(N=C=CC)N=C=CCl | 74 ± 1
C/C(Cl)=C1\C=CN1 | C=C(Cl)C1=CCN1 | 80 ± 1
C=NC1=C(O)CN=C1C | C=NC1=C(C)NCC1=O | 99 ± 1
CC1=C(/C=C/O)C1S | C=C1/C(=C\CO)C1S | 51 ± 1
CC=C=N/C(C)=N\C#CCl | CC#C/N=C(/C)NC#CCl | 59 ± 1
C=C(CCC)N=C=N | CCC/C(C)=N/C#N | 48 ± 1
C/C(C=N)=C(\N)CN | CC(=C/N)/C(N)=C/N | 28 ± 1